Loss of methylamine: 6 computed examples (gas phase, electronic energies; products apart; closed-shell steps only; ±2 kJ/mol)

(reaction energy; kJ/mol)
C=NCCC(C)(O)NC → C=NCCC(C)=O.CN: 34
C=NCCC(C)(O)NC → C=NC/C=C(/C)O.CN: 66
CC[C@@](C)(CN)[C@H](O)CN → CCC(C)(C=O)CN.CN: 64
CCC(O)(F)CN → CCC(=O)F.CN: 45
C[C@@](O)(CN)[C@H](O)F → CC(=O)C(O)F.CN: 79
CCCC(O)CN → CCCC=O.CN: 70